Lowest calculated barriers found (gas phase, electronic energies; reactants and products apart; from a machine-learned potential, ±3 kJ/mol)

reaction, barrier, reaction energy (kJ/mol)
BO.c1ccc(OC2CO2)cc1>>OBOCCOc1ccccc1,100,-296
BO.c1ccc(OC2CO2)cc1>>B=O.OCCOc1ccccc1,161,-125
BO.c1ccc(OC2CO2)cc1>>CC(OBO)Oc1ccccc1,176,-332
BO.c1ccc(OC2CO2)cc1>>OB[C@@H]1C=CCC=C1O[C@@H]1CO1,186,-3
BO.c1ccc(OC2CO2)cc1>>OB[C@@H]1C=CCC=C1O[C@H]1CO1,188,0
BO.c1ccc(OC2CO2)cc1>>OB[C@H]1C=C[C@H](O[C@@H]2CO2)C=C1,190,18
BO.c1ccc(OC2CO2)cc1>>OB[C@@H]1C=CCC(O[C@H]2CO2)=C1,198,-3
BO.c1ccc(OC2CO2)cc1>>C1CO1.OBOc1ccccc1,218,-172
BO.c1ccc(OC2CO2)cc1>>OBC1(OC2CO2)C=CCC=C1,223,9
BO.c1ccc(OC2CO2)cc1>>BO[C@@]1(O[C@H]2CO2)C=CC=CC1,243,71
BO.c1ccc(OC2CO2)cc1>>BO[C@@H]1C=C(O[C@H]2CO2)C=CC1,285,90
BO.c1ccc(OC2CO2)cc1>>BO[C@@H]1C=CC(O[C@@H]2CO2)=CC1,296,91
BO.CC(=O)CC1CO1>>C[C@@H](C[C@@H]1CO1)OBO,48,-214
BO.CC(=O)CC1CO1>>C[C@@H](C[C@H]1CO1)OBO,59,-207
BO.CC(=O)CC1CO1>>BO[C@@](C)(O)C[C@@H]1CO1,157,-32
BO.CC(=O)CC1CO1>>BOC(CO)CC(C)=O,204,-117
BO.OCCC1CO1>>OBOCCC1CO1.[H][H],102,-112
BO.OCCC1CO1>>CC(CCO)OBO,172,-324
BO.OCCC1CO1>>BOCC(O)CCO,238,-104
BO.N#CC1CO1>>OB/N=C/C1CO1,88,-143
BO.N#CC1CO1>>BN=C(O)C1CO1,119,-20
BO.N#CC1CO1>>BOCC(O)C#N,144,-117
BO.N#CC1CO1>>N#CCCOBO,176,-339
BO.N#CC1CO1>>BOC(=N)C1CO1,218,-29